Calculated reactions (gas phase, electronic energies; relative to separate molecules; closed-shell steps only; ±0.6 kcal/mol)

{"reactant": "C=C(C)S.C=CC(=C)C", "reactions_kcal_mol": [{"product": "C=C(C)C(C)CC(C)=S", "barrier": 21.9, "type": "addition"}, {"product": "CC1=CCC(C)(S)CC1", "barrier": 25.4, "type": "[4+2] cycloaddition"}, {"product": "CC1=CCCC(C)(S)C1", "barrier": 25.4, "type": "[4+2] cycloaddition"}, {"product": "C=C(C)CCCC(C)=S", "barrier": 25.6, "type": "addition"}, {"product": "C=C(S)CC(C)C(=C)C", "barrier": 36.4, "type": "addition"}]}

---

{"reactant": "C=C/C=C\\Br.FB(F)F", "reactions_kcal_mol": [{"product": "FCC(/C=C\\Br)B(F)F", "barrier": 42.3}, {"product": "C=C[C@H](F)[C@@H](Br)B(F)F", "barrier": 43.3}, {"product": "C=C/C(=C\\Br)B(F)F.F", "barrier": 54.7}, {"product": "C=C/C=C(\\Br)B(F)F.F", "barrier": 56.5}, {"product": "FC/C=C/C(Br)B(F)F", "barrier": 66.9}, {"product": "FB(F)C/C=C/C(F)Br", "barrier": 68.8}]}

---

{"reactant": "CON(CO)PF", "reactions_kcal_mol": [{"product": "CO[PH](F)=NCO", "barrier": 45.1, "type": "[1,2] shift of a group"}, {"product": "[CH2-][N+](OC)=[PH](O)F", "barrier": 48.9, "type": "[1,3] shift of a group"}, {"product": "CO.OC/N=P\\F", "barrier": 49.4, "type": "loss of methanol"}, {"product": "C=O.CONPF", "barrier": 54.9, "type": "loss of formaldehyde"}, {"product": "C.[O-]/[N+](CO)=P\\F", "barrier": 64.4, "type": "loss of methane"}]}